Loss of ethane, calculated (electronic energies, gas phase; products apart; closed-shell steps only; from a machine-learned potential)

barrier, reaction energy in kJ/mol
CC[Si](C)(C)C | C=[Si](C)C.CC | 384 ± 2 | 213 ± 2
CC[C@@H](Cl)NC(=S)[C@@H](C)F | CC.CC(F)C(=S)/N=C/Cl | 436 ± 3 | 148 ± 3
CCN1CNC1(O)CC | CC.CCN1CNC1=O | 336 ± 3 | -29 ± 3
CCB(O)O | CC.O=BO | 278 ± 1 | 101 ± 1
CCC(O)(F)/C=C(\Cl)NC | CC.CN/C(Cl)=C/C(=O)F | 368 ± 3 | 2 ± 3
CCP(C)C | C=PC.CC | 405 ± 2 | 122 ± 1